Isomers, calculated energies in kJ/mol (gas phase, electronic energies; best shapes found; ±3 kJ/mol)

CC1=NP2CPC(=C1)N2  0
C=PC1=NP=NC(C)C1  15
C=C(C)/N=P/CPC#N  18
CC1=NP2CPC(=N2)C1  31
C=[PH]=C1CC(C)=NP=N1  118